[1,3] shift of a group, calculated (gas phase, electronic energies; closed-shell steps only; machine-learned potential)

(barrier, reaction energy; kJ/mol)
CSN(C)C=O → C/N=C/OSC: 212 ± 2, +95 ± 2
NC(Cl)C(=C=O)CO → N/C=C(/CO)C(=O)Cl: 94 ± 2, -83 ± 2
O=C(F)/C(F)=C1/CN1O → O=C(F)C(O)(F)C1=NC1: 205 ± 9, -160 ± 3
C=N[C@H]1O[C@@H]1OC → COC1CN=CO1: 246 ± 9, -144 ± 2
CC#C/N=C/OCC → CC#CN(C=O)CC: 224 ± 2, -57 ± 2
CC1OC12C=C2 → C[C@H]1O[C@@H]2C=C12: 201 ± 2, +133 ± 1